Calculated reactions (gas phase, no zero-point energy; reactants and products apart; closed-shell steps only)

CC1=CCC([O:1][CH2:2]C#[C:3]Br)=[CH:4]1 → CC1=CCC(=[O:1])[CH:4]1[C:3](Br)=C=[CH2:2] ([3,3] sigmatropic shift): broken O1–C2; formed C3–C4; barrier 113 ± 3 kJ/mol; ΔE = -119 ± 3 kJ/mol

CC1=[CH:1][CH2:2]C(OCC#CBr)=C1 → CC1=CC(OCC#CBr)=[CH:2][CH2:1]1 ([1,5] hydrogen shift): broken C2–H3; formed C1–H3; barrier 150 ± 3 kJ/mol; ΔE = -2 ± 3 kJ/mol

C=NC1=CC([SiH2]C)=[CH:1][CH2:2]1 → C=NC1=[CH:2][CH2:1]C([SiH2]C)=C1 ([1,5] hydrogen shift): broken C2–H3; formed C1–H3; barrier 127 ± 3 kJ/mol; ΔE = 1 ± 3 kJ/mol

C=N[C:1]1=CC([SiH2]C)=C[CH2:2]1 → C=N[CH:1]1C=C([SiH2]C)C=[CH:2]1 ([1,5] hydrogen shift): broken C2–H3; formed C1–H3; barrier 134 ± 3 kJ/mol; ΔE = 31 ± 3 kJ/mol

C[SiH2]C1=C[CH2:2]C(N=[CH2:1])=C1 → C[SiH2]C1=C/C(=N/[CH3:1])[CH:2]=C1 ([1,7] hydrogen shift): broken C2–H3; formed C1–H3; barrier 249 ± 3 kJ/mol; ΔE = -1 ± 3 kJ/mol

C=NC1=C[C:1]([SiH2][CH3:2])=[CH:3]C1 → C=NC1=C[C:1]2([SiH2][CH2:2]2)[CH2:3]C1 (rearrangement): broken C2–H4; formed C1–C2, C3–H4; barrier 308 ± 9 kJ/mol; ΔE = 100 ± 3 kJ/mol

C[SiH2]C1=[CH:2]CC(N=[CH2:1])=C1 → C[SiH2]C1=CC2=N[CH2:1][CH:2]1C2 (ring closure (ring of 5)): formed C1–C2; barrier 333 ± 3 kJ/mol; ΔE = 251 ± 3 kJ/mol

CS[C:5](CCl)=[CH2:4].O[C@:1]12C[C@:2]1(Br)[PH:3]2 → CS[C@@:5](CCl)([C@@:2]1(Br)C[C:1](O)=[P:3]1)[CH3:4] (two become one): broken C1–C2, P3–H6; formed C2–C5, H6–C4; barrier 95 ± 4 kJ/mol; ΔE = -231 ± 4 kJ/mol

CS[C:5](CCl)=[CH2:4].O[C@:1]12C[C@:2]1(Br)[PH:3]2 → CS[C@@:5](CCl)([C@:1]1(O)C[C:2](Br)=[P:3]1)[CH3:4] (two become one): broken C1–C2, P3–H6; formed C1–C5, H6–C4; barrier 105 ± 4 kJ/mol; ΔE = -213 ± 4 kJ/mol

CS[C:3](CCl)=[CH2:2].O[C@]12C[C@]1(Br)[PH:1]2 → CS[C@@H:3](CCl)[CH2:2][P:1]1[C@@]2(O)C[C@@]21Br (addition): broken P1–H4; formed P1–C2, H4–C3; barrier 146 ± 4 kJ/mol; ΔE = -105 ± 4 kJ/mol

CS[C:3](CCl)=[CH2:2].O[C@]12C[C@]1(Br)[PH:1]2 → CS[C@H:3](CCl)[CH2:2][P:1]1[C@@]2(O)C[C@@]21Br (addition): broken P1–H4; formed P1–C2, H4–C3; barrier 146 ± 4 kJ/mol; ΔE = -115 ± 4 kJ/mol

Br[C@]12C[C@]1([OH:1])P2.CS[C:3](CCl)=[CH2:2] → CS[C@H:3](CCl)[CH2:2][O:1][C@]12C[C@]1(Br)P2 (addition): broken O1–H4; formed O1–C2, H4–C3; barrier 223 ± 4 kJ/mol; ΔE = -54 ± 4 kJ/mol

CC[CH2:1][C@@H:2]1[C@H](F)C[O:3]1 → CC/[CH:1]=[CH:2]\C(F)C[OH:3] (rearrangement): broken C1–H4, C2–O3; formed O3–H4; barrier 276 ± 2 kJ/mol; ΔE = -33 ± 2 kJ/mol

CCC[C@H:1]1[O:2][CH2:3][C@H:4]1F → CCC/[CH:1]=[CH:4]\F.[O:2]=[CH2:3] (retro-[2+2] cycloaddition): broken C1–O2, C3–C4; barrier 278 ± 9 kJ/mol; ΔE = 51 ± 2 kJ/mol

CCC[C@H]1O[CH2:1][C@H:2]1[F:3] → CCCC1O[CH:1]=[CH:2]1.[FH:3] (loss of hydrogen fluoride): broken C1–H4, C2–F3; formed F3–H4; barrier 291 ± 2 kJ/mol; ΔE = 68 ± 2 kJ/mol

CCC[C@H:1]1[O:2][CH2:3][C@H:4]1F → CCC[CH:1]=[O:2].F[CH:4]=[CH2:3] (retro-[2+2] cycloaddition): broken C1–C4, O2–C3; barrier 291 ± 2 kJ/mol; ΔE = 24 ± 2 kJ/mol

F[C@H]1[C@@H](CC[CH3:1])[O:2][CH2:3]1 → F[C@H]1[C@H]([OH:2])CC[CH2:1][CH2:3]1 (rearrangement): broken C1–H4, O2–C3; formed C1–C3, O2–H4; barrier 386 ± 2 kJ/mol; ΔE = -144 ± 2 kJ/mol

F/[CH:4]=C/[CH2:3][CH2:2]C=[CH2:1] → F[CH:4](C=[CH2:3])[CH2:1]C=[CH2:2] ([3,3] sigmatropic shift): broken C2–C3; formed C1–C4; barrier 149 ± 2 kJ/mol; ΔE = -7 ± 2 kJ/mol

F/[CH:4]=C/[CH2:3]C[CH:2]=[CH2:1] → F[CH:4]1C=[CH:3]C[CH2:2][CH2:1]1 (rearrangement): broken C3–H5; formed C1–C4, C2–H5; barrier 286 ± 2 kJ/mol; ΔE = -105 ± 2 kJ/mol

C=[CH:1][CH2:2][CH2:3]/C=[CH:4]/F → C=[C:1]=[CH2:2].F[CH2:4]C=[CH2:3] (fragmentation): broken C1–H5, C2–C3; formed C4–H5; barrier 306 ± 2 kJ/mol; ΔE = 150 ± 2 kJ/mol

C=CCC/[CH:1]=[CH:2]/[F:3] → C=CCC[C:1]#[CH:2].[FH:3] (loss of hydrogen fluoride): broken C1–H4, C2–F3; formed F3–H4; barrier 318 ± 2 kJ/mol; ΔE = 98 ± 2 kJ/mol

CC1=N[CH2:1][CH:2]=C1O → CC1=C(O)[CH2:2][CH:1]=N1 ([1,5] hydrogen shift): broken C1–H3; formed C2–H3; barrier 141 ± 2 kJ/mol; ΔE = 15 ± 2 kJ/mol

CC1=[N:1][CH2:2]C=C1O → Cc1c(O)c[cH:2][nH:1]1 ([1,5] hydrogen shift): broken C2–H3; formed N1–H3; barrier 155 ± 2 kJ/mol; ΔE = -34 ± 2 kJ/mol

CC1=NC[CH:1]=C1[OH:2] → CC1=NC[CH2:1]C1=[O:2] ([1,3] hydrogen shift): broken O2–H3; formed C1–H3; barrier 282 ± 2 kJ/mol; ΔE = -39 ± 2 kJ/mol

OC1=CC[N:2]=C1[CH3:1] → OC1=CC[NH:2]C1=[CH2:1] ([1,3] hydrogen shift): broken C1–H3; formed N2–H3; barrier 302 ± 2 kJ/mol; ΔE = 32 ± 2 kJ/mol

C[C:1]1=NCC=[C:2]1[OH:3] → C/[CH:1]=N/CC=[C:2]=[O:3] (rearrangement): broken C1–C2, O3–H4; formed C1–H4; barrier 386 ± 2 kJ/mol; ΔE = 81 ± 2 kJ/mol

C1CC[CH:3]([CH2:2][Br:1])C1 → C1CC[C:3](=[CH2:2])C1.[BrH:1] (loss of hydrogen bromide): broken Br1–C2, C3–H4; formed Br1–H4; barrier 246 ± 2 kJ/mol; ΔE = 82 ± 2 kJ/mol

C1CC[CH:3]([CH2:2][Br:1])C1 → C1CC[C:3]([Br:1])([CH3:2])C1 (rearrangement): broken Br1–C2, C3–H4; formed Br1–C3, C2–H4; barrier 255 ± 2 kJ/mol; ΔE = -19 ± 2 kJ/mol

C[C:1]1([O:2]C(Cl)=[S:3])[CH2:4][NH:5]1 → C[C:1]([CH2:4][S:3]C(Cl)=[O:2])=[NH:5] (rearrangement): broken C1–O2, C4–N5; formed S3–C4; barrier 139 ± 2 kJ/mol; ΔE = -148 ± 2 kJ/mol

CC1(O[C:1](=S)[Cl:2])C[NH:3]1 → CC12C[N:3]1[C:1](=S)O2.[ClH:2] (loss of hydrogen chloride): broken C1–Cl2, N3–H4; formed C1–N3, Cl2–H4; barrier 168 ± 2 kJ/mol; ΔE = 76 ± 2 kJ/mol

C[C:1]1([O:2]C(Cl)=[S:3])[CH2:4][NH:5]1 → C[C:1](=[CH2:4])[NH:5][S:3]C(Cl)=[O:2] (rearrangement): broken C1–O2, C4–N5; formed S3–N5; barrier 186 ± 3 kJ/mol; ΔE = -98 ± 2 kJ/mol

C[C:1]1(OC(=S)Cl)[CH2:2][NH:3]1 → C/[C:1](OC(=S)Cl)=[N:3]/[CH3:2] (rearrangement): broken C1–C2, N3–H4; formed C2–H4; barrier 270 ± 2 kJ/mol; ΔE = -48 ± 2 kJ/mol